Lowest calculated barriers found (gas phase, no zero-point energy; products apart; closed-shell steps only; from a machine-learned potential)

COCC1(C)CC/C(=C\N)S1

| product | barrier (kcal/mol) | reaction energy (kcal/mol) |
|---|---|---|
| COC/C(C)=C\C/C(S)=C\N | 69.0 ± 2.2 | 19.6 ± 0.8 |
| C=O.CC1(C)CC/C(=C\N)S1 | 87.2 ± 2.1 | 9.5 ± 0.8 |
| COCC1(CCN)CC[C]S1 | 127.8 ± 0.8 | 49.0 ± 0.8 |

C=C(C)C(=O)C#CBr

| product | barrier (kcal/mol) | reaction energy (kcal/mol) |
|---|---|---|
| CC1=C(C#CBr)OC1 | 55.0 ± 0.6 | 25.8 ± 0.6 |
| C#CC.O=C=C=CBr | 66.2 ± 0.6 | 35.2 ± 0.6 |

N=C1CNC(O)C1

| product | barrier (kcal/mol) | reaction energy (kcal/mol) |
|---|---|---|
| N=C(CN)CC=O | 40.3 ± 0.5 | 5.6 ± 0.5 |
| C=C(N)CNC=O | 50.9 ± 0.5 | -8.2 ± 0.5 |
| N=C1CC=NC1.O | 52.1 ± 0.5 | 9.5 ± 0.5 |